Computed reactions, easiest found (gas phase, no zero-point energy; relative to separate molecules; ±0.04 eV)

Start: C#CCSN.C=N[Si]1(C)CO1
* C[Si]1(NCC=C=CSN)CO1, barrier 1.06 eV   ΔE = -1.60 eV